Easiest reactions found, calculated (electronic energies, gas phase; reactants and products apart; closed-shell steps only; machine-learned potential)

Reactions of CC(=S)C(C)(C)OCN
1. CC1SC1(C)C.NC=O; ΔE -12.0 ± 0.6 kcal/mol, barrier 37.2 ± 0.6 kcal/mol
2. C=O.CC(C)=C(C)SN; ΔE +22.7 ± 0.6 kcal/mol, barrier 50.6 ± 0.6 kcal/mol  (loss of formaldehyde)
3. C=N.CC(=S)C(C)(C)O; ΔE +13.5 ± 0.7 kcal/mol, barrier 53.5 ± 0.6 kcal/mol
4. C=C(S)C(C)(C)OCN; ΔE +3.6 ± 0.6 kcal/mol, barrier 61.2 ± 0.6 kcal/mol  ([1,3] hydrogen shift)
5. CC1SNCOC1(C)C; ΔE -8.9 ± 0.6 kcal/mol, barrier 65.5 ± 2.1 kcal/mol
6. C=C(C)C(C)=S.NCO; ΔE +12.6 ± 0.6 kcal/mol, barrier 66.8 ± 0.6 kcal/mol
Reactions of CC([SiH3])/N=C(\F)CO
1. C[C@H]1[SiH2]N1[C@@H](F)CO; ΔE +6.5 ± 0.6 kcal/mol, barrier 62.3 ± 0.6 kcal/mol
2. CC([SiH3])N/C(F)=C/O; ΔE +13.7 ± 0.6 kcal/mol, barrier 72.8 ± 0.6 kcal/mol  ([1,3] hydrogen shift)
Reactions of C#CN(C)C#CN(O)CC
1. C#CN(C)C(O)=C=NCC; ΔE -46.8 ± 0.7 kcal/mol, barrier 36.5 ± 0.8 kcal/mol  ([1,3] shift of a group)
2. C#CN(C)C1[C]N(O)CC1; ΔE -17.6 ± 0.7 kcal/mol, barrier 43.5 ± 0.8 kcal/mol
3. C#CN(C)C=C=NO.C=C; ΔE +4.1 ± 0.7 kcal/mol, barrier 45.2 ± 0.7 kcal/mol  (loss of ethylene)
4. C#CN(C)C#C/N=C/C.O; ΔE -29.4 ± 0.7 kcal/mol, barrier 45.3 ± 2.2 kcal/mol  (loss of water)
5. C#C[N+](C)=C=CN([O-])CC; ΔE -5.1 ± 0.7 kcal/mol, barrier 48.4 ± 0.7 kcal/mol  ([1,3] hydrogen shift)
Reactions of C[C@H](NO)C1=NC(=N)[C@]1(C)F
1. C/C(F)=C(\N=C=N)C(C)NO; ΔE -8.5 ± 0.8 kcal/mol, barrier 34.6 ± 0.8 kcal/mol  (ring opening)
2. C[C@H]([NH2+][O-])C1=NC(=N)[C@]1(C)F; ΔE +20.2 ± 0.8 kcal/mol, barrier 51.2 ± 0.8 kcal/mol  ([1,2] hydrogen shift)
3. C[C@H](NO)C(=N)[C@@](C)(F)C#N; ΔE -16.7 ± 0.8 kcal/mol, barrier 72.4 ± 0.8 kcal/mol
4. C[C@@H]1N(O)[C@]12N=C(N)[C@]2(C)F; ΔE +6.3 ± 0.8 kcal/mol, barrier 79.4 ± 0.8 kcal/mol
Reactions of C=N[C@](C)(O)[C@H](C)N
1. C/N=C(/C)O.CC=N; ΔE +14.3 ± 0.6 kcal/mol, barrier 51.5 ± 0.6 kcal/mol
2. C/N=C(/C)O.C=CN; ΔE +17.3 ± 0.6 kcal/mol, barrier 60.0 ± 0.6 kcal/mol
3. CNC(C)(O)C(C)=N; ΔE -1.9 ± 0.6 kcal/mol, barrier 67.4 ± 0.6 kcal/mol
4. C=N/C(C)=C(\C)N.O; ΔE +18.2 ± 0.6 kcal/mol, barrier 67.6 ± 0.6 kcal/mol  (loss of water)
5. C=NC(=C)C(C)N.O; ΔE +21.4 ± 0.6 kcal/mol, barrier 68.9 ± 0.6 kcal/mol  (loss of water)
6. C=N[C@](C)(O)[C@H]([CH2-])[NH3+]; ΔE +66.1 ± 0.6 kcal/mol, barrier 71.5 ± 0.6 kcal/mol  ([1,3] hydrogen shift)
7. C=N.CC(=O)C(C)N; ΔE +16.5 ± 0.6 kcal/mol, barrier 83.1 ± 0.6 kcal/mol
Reactions of S[C@H](Cl)C1=C2N[C@@H]21
1. Cl.S=CC1=C2NC12; ΔE +11.8 ± 0.5 kcal/mol, barrier 35.3 ± 0.5 kcal/mol  (loss of hydrogen chloride)
2. SC(Cl)C1=CN=C1; ΔE -20.2 ± 0.5 kcal/mol, barrier 51.7 ± 0.5 kcal/mol
Reactions of O=C(F)OC1=C=CC=N1
1. O=C(F)C1=CC=NC1=O; ΔE -74.4 ± 2.1 kcal/mol, barrier 14.7 ± 2.1 kcal/mol  ([1,3] shift of a group)
2. O=C(F)OC1=NC=C=C1; ΔE -0.9 ± 2.1 kcal/mol, barrier 61.1 ± 2.1 kcal/mol  ([1,5] hydrogen shift)
Reactions of CC(Cl)=C=NCl.OCC1=CC1
1. C[C@](Cl)(C#N)[C@H]1C[C@]1(Cl)CO; ΔE -100.6 ± 0.8 kcal/mol, barrier 12.3 ± 2.1 kcal/mol
2. C=C(Cl)/C(=N/Cl)C1(CO)CC1; ΔE -65.0 ± 0.8 kcal/mol, barrier 19.3 ± 0.8 kcal/mol  (addition)
Reactions of C=CC(=O)COBC
1. CB1OCC(=O)C1C; ΔE -28.1 ± 0.6 kcal/mol, barrier 26.1 ± 0.6 kcal/mol
2. C=CC1COB(C)O1; ΔE -43.1 ± 0.6 kcal/mol, barrier 30.6 ± 0.6 kcal/mol
3. C/C=C1/COB(C)O1; ΔE -48.8 ± 0.6 kcal/mol, barrier 44.8 ± 0.6 kcal/mol
4. C/C=C1\COB(C)O1; ΔE -48.2 ± 0.6 kcal/mol, barrier 60.2 ± 0.6 kcal/mol
5. C=CC(=C)O.CB=O; ΔE -4.2 ± 0.6 kcal/mol, barrier 60.2 ± 0.6 kcal/mol
6. C=C/C(O)=C\OBC; ΔE +9.2 ± 0.6 kcal/mol, barrier 68.6 ± 0.6 kcal/mol  ([1,3] hydrogen shift)
7. C=C=C(O)COBC; ΔE +25.0 ± 0.6 kcal/mol, barrier 73.2 ± 0.6 kcal/mol  ([1,3] hydrogen shift)
Reactions of CC1C=C=CC=C1
1. C#C/C=C\C=C\C; ΔE -14.4 ± 0.3 kcal/mol, barrier 24.9 ± 0.3 kcal/mol  (ring opening)
2. CC1C#CC=CC1; ΔE +11.7 ± 0.3 kcal/mol, barrier 49.7 ± 0.3 kcal/mol  ([1,5] hydrogen shift)
3. C[C@H]1C=C2C=C[C@H]21; ΔE +27.1 ± 0.3 kcal/mol, barrier 54.6 ± 0.3 kcal/mol  (ring closure (ring of 4))
Reactions of O=C=NCC1SCCS1
1. O=C=NC1CSCCS1; ΔE +1.1 ± 0.6 kcal/mol, barrier 59.2 ± 0.6 kcal/mol
2. C=C1SCCS1.N#CO; ΔE +38.6 ± 0.6 kcal/mol, barrier 66.9 ± 0.6 kcal/mol
3. O=C=N/C=C\SCCS; ΔE +17.5 ± 0.6 kcal/mol, barrier 70.7 ± 2.1 kcal/mol
4. O=C=N/C=C/SCCS; ΔE +20.4 ± 0.6 kcal/mol, barrier 71.0 ± 2.1 kcal/mol
5. O=C=NC/C=[S+]\CC[S-]; ΔE +66.5 ± 2.1 kcal/mol, barrier 71.0 ± 2.1 kcal/mol  (ring opening)
6. C=CSC(S)CN=C=O; ΔE +21.6 ± 0.6 kcal/mol, barrier 76.9 ± 0.6 kcal/mol
7. C=C1SCCS1.N=C=O; ΔE +14.0 ± 0.6 kcal/mol, barrier 79.5 ± 0.6 kcal/mol  (loss of isocyanic acid)
Reactions of PC(Cl)/C=C1\CCN1
1. P/C=C/C1(Cl)CCN1; ΔE -0.9 ± 0.6 kcal/mol, barrier 20.8 ± 0.6 kcal/mol  ([1,3] shift of a group)